Easiest reactions found, calculated (electronic energies, gas phase; reactants and products apart; from a machine-learned potential)

Reactions of Br[SiH]1CC1.CS/C(F)=C/O
- Br.CS/C(F)=C/O[SiH]1CC1: barrier 27 ± 1 kcal/mol, ΔE 5 ± 1 kcal/mol
- CS[C@]1(F)[C@@H](O)CC[Si@H]1Br: barrier 38 ± 1 kcal/mol, ΔE -57 ± 1 kcal/mol
- CS/C(F)=C/CC[SiH](O)Br: barrier 38 ± 1 kcal/mol, ΔE -77 ± 1 kcal/mol
- CS/C(F)=C/O[Si]1(Br)CC1.[H][H]: barrier 40 ± 1 kcal/mol, ΔE -14 ± 1 kcal/mol
Reactions of C=C=C(CC)C(=C=O)N=O
- C=C1C(=O)C(N=O)=C1CC: barrier 22 ± 1 kcal/mol, ΔE -9 ± 2 kcal/mol
- C#C/C(CC)=C(\C=O)N=O: barrier 50 ± 1 kcal/mol, ΔE 5 ± 1 kcal/mol
- C#CC1(CC)C(O)=C1N=O: barrier 72 ± 1 kcal/mol, ΔE 47 ± 1 kcal/mol
Reactions of [O-]c1cccc(-c2ccncc2)c1
- Oc1[c-]c(-c2ccncc2)ccc1: barrier 54 ± 1 kcal/mol, ΔE 34 ± 1 kcal/mol
- Oc1[c-]ccc(-c2ccncc2)c1: barrier 56 ± 1 kcal/mol, ΔE 37 ± 1 kcal/mol
- Oc1cccc(C2=C=C[N-]C=C2)c1: barrier 88 ± 1 kcal/mol, ΔE 43 ± 1 kcal/mol
- OC1=CC(=C2C=C[N-]C=C2)C=C=C1: barrier 144 ± 1 kcal/mol, ΔE 48 ± 1 kcal/mol
- Oc1cc[c-]c(-c2ccncc2)c1: barrier 149 ± 2 kcal/mol, ΔE 47 ± 1 kcal/mol
Reactions of N=CC(=N)N=O
- C#N.N=C=NO: barrier 35 ± 2 kcal/mol, ΔE 1 ± 2 kcal/mol
- O=NC1=CNN1: barrier 69 ± 2 kcal/mol, ΔE 34 ± 2 kcal/mol